Calculated start, saddle point and product (gas phase, no zero-point energy; machine-learned potential, ±0.7 kcal/mol)

CC#CC(NC)C(C)=O → C=N.CC=C=CC(C)=O

20
reactant, positions in Å
C -0.795 0.554 -3.088
C -0.401 0.236 -1.719
C -0.062 -0.034 -0.592
C 0.352 -0.322 0.797
N 1.424 0.496 1.314
C 2.577 0.584 0.436
C -0.895 -0.142 1.674
C -1.905 -1.253 1.625
O -1.037 0.852 2.342
H -1.738 0.072 -3.339
H -0.920 1.628 -3.213
H -0.040 0.212 -3.793
H 0.654 -1.373 0.846
H 1.050 1.410 1.536
H 3.009 -0.409 0.309
H 3.328 1.217 0.904
H 2.347 0.982 -0.558
H -2.829 -0.935 2.097
H -2.086 -1.555 0.594
H -1.503 -2.117 2.157

20
transition state, 47.4 kcal/mol above the reactant
C -0.036 0.818 -2.972
C 0.337 0.513 -1.555
C -0.309 -0.190 -0.659
C -0.001 -0.622 0.637
N 1.391 0.245 1.203
C 2.447 0.455 0.469
C -1.052 -0.243 1.673
C -2.129 -1.259 1.918
O -1.010 0.821 2.249
H -0.969 0.328 -3.241
H -0.153 1.893 -3.119
H 0.745 0.483 -3.656
H 0.296 -1.665 0.711
H 0.976 1.093 1.584
H 2.957 -0.385 0.019
H 2.854 1.451 0.347
H 1.318 0.929 -1.209
H -2.898 -0.838 2.558
H -2.551 -1.589 0.970
H -1.685 -2.131 2.402

20
product, 11.7 kcal/mol relative to the reactant
C 0.042 1.018 -2.933
C 0.628 0.262 -1.775
C -0.064 -0.495 -0.971
C -0.774 -1.211 -0.130
N 1.886 0.430 1.654
C 2.785 1.260 1.314
C -1.369 -0.604 1.093
C -2.164 -1.541 1.961
O -1.213 0.566 1.380
H -1.019 0.808 -3.038
H 0.170 2.091 -2.789
H 0.545 0.747 -3.860
H -0.929 -2.269 -0.303
H 0.956 0.806 1.467
H 3.828 0.992 1.456
H 2.580 2.240 0.883
H 1.692 0.352 -1.583
H -2.625 -0.991 2.774
H -2.925 -2.050 1.369
H -1.499 -2.306 2.362

Changing bonds at start, saddle and product (Å; atoms numbered as listed): C4–N5 1.44, 1.73, 3.60; C6–H17 1.10, 2.08, 3.23; C2–H17 3.08, 1.12, 1.08


CC(=O)C/C=C(/C)[SiH](C)Cl → C[C@H]1C=C[C@](C)([Si@@H](C)Cl)O1

23
reactant, positions in Å
C 2.744 0.039 -2.445
C 1.799 0.259 -1.293
O 1.502 1.363 -0.903
C 1.203 -1.005 -0.680
C 0.742 -0.844 0.738
C -0.320 -0.144 1.161
C -0.600 -0.024 2.639
Si -1.499 0.746 0.030
C -3.245 0.201 0.353
Cl -1.413 2.756 0.453
H 3.667 -0.405 -2.070
H 2.966 0.983 -2.933
H 2.314 -0.664 -3.159
H 0.380 -1.282 -1.344
H 1.935 -1.810 -0.759
H 1.381 -1.305 1.487
H -1.576 -0.438 2.893
H 0.156 -0.548 3.224
H -0.606 1.024 2.943
H -1.164 0.558 -1.391
H -3.945 0.776 -0.253
H -3.506 0.350 1.400
H -3.368 -0.856 0.114

23
transition state, 57.3 kcal/mol above the reactant
C 2.490 0.343 -2.238
C 1.352 0.056 -1.291
O 0.734 1.106 -0.788
C 1.355 -1.165 -0.536
C 0.676 -1.296 0.685
C -0.191 -0.340 1.156
C -0.662 -0.419 2.565
Si -0.990 0.847 -0.122
C -2.789 0.620 0.460
Cl -0.957 2.911 0.268
H 3.282 0.840 -1.682
H 2.149 1.014 -3.022
H 2.886 -0.568 -2.684
H 0.540 -0.647 -1.870
H 1.906 -1.999 -0.956
H 0.899 -2.182 1.274
H -1.724 -0.669 2.586
H -0.108 -1.148 3.156
H -0.577 0.565 3.029
H -1.215 0.147 -1.444
H -3.450 1.141 -0.236
H -2.991 1.016 1.457
H -3.062 -0.440 0.437

23
product, 4.7 kcal/mol relative to the reactant
C 2.950 -0.037 -1.330
C 1.445 -0.184 -1.276
O 0.902 0.809 -0.396
C 0.959 -1.482 -0.701
C 0.094 -1.249 0.284
C -0.103 0.227 0.463
C 0.129 0.706 1.886
Si -1.788 0.719 -0.250
C -3.199 -0.101 0.635
Cl -2.014 2.756 -0.096
H 3.384 -0.223 -0.349
H 3.215 0.971 -1.643
H 3.372 -0.743 -2.046
H 1.032 -0.033 -2.281
H 1.281 -2.448 -1.059
H -0.419 -1.990 0.881
H -0.606 0.268 2.564
H 1.127 0.412 2.211
H 0.047 1.791 1.942
H -1.782 0.377 -1.683
H -4.153 0.192 0.198
H -3.211 0.176 1.689
H -3.111 -1.186 0.562

Changing bonds at start, saddle and product (Å; atoms numbered as listed): C4–H14 1.09, 1.65, 2.15; C2–H14 2.10, 1.22, 1.10; O3–C6 3.14, 2.59, 1.45